Calculated reactions, lowest barriers found (gas phase, no zero-point energy; reactants and products apart; closed-shell steps only)

product, reaction energy, barrier (kcal/mol)

C=CO.N#CCc1ccc[nH]1
N=C(CC=O)Cc1ccc[nH]1	-17.5 ± 0.8	21.7 ± 0.8
N#CC[C@@]12C=C[C@@H](N1)[C@H](O)C2	-5.0 ± 0.8	32.1 ± 0.8
C[C@@H](O)[C@@H]1C=CN/C1=C\C#N	-11.6 ± 0.8	35.6 ± 0.8
N#CCC1=CCC(CC=O)N1	-9.6 ± 0.8	36.8 ± 0.8
C=COC1CC=C(CC#N)N1	2.3 ± 0.8	50.5 ± 0.8
N#CCC1=NC=CC1CCO	-5.1 ± 0.8	56.2 ± 0.8
C=C(S)C(C)CO
C/C=C(/C)S.C=O	17.7 ± 0.5	40.4 ± 0.5
CC(=S)C(C)CO	-3.8 ± 0.5	55.6 ± 0.5
C[C@@H]1CO[C@@]1(C)S	5.7 ± 0.5	64.9 ± 0.5
C=C(C)C(=C)S.O	9.2 ± 0.5	69.1 ± 0.5
C[C@@H]1COC[C@H]1S	-6.5 ± 0.5	75.9 ± 0.5
C[C@@H]1COC[C@@H]1S	-5.6 ± 0.5	76.7 ± 0.5
C=C(S)CC.C=O	20.2 ± 0.5	93.8 ± 0.5
CC1(C)COC1=N
C=C(C)C.N=C=O	-4.9 ± 0.5	54.4 ± 0.5
C=O.CC(C)=C=N	34.9 ± 0.5	64.7 ± 0.5
CC(C)(C#N)CO	-12.4 ± 0.5	67.3 ± 0.5
Fc1ccc[nH]1.O=[O+][O-]
FC1=C[C@@H]2OOO[C@@H]2N1	-44.4 ± 0.8	2.1 ± 0.8
F[C@@]12NC=C[C@@H]1OOO2	-48.2 ± 0.8	2.4 ± 0.8
OOOC1C=CC(F)=N1	-40.4 ± 0.7	3.9 ± 2.2
CSCSC(=O)COC(C)=O
C=C1OCC(O)(SCSC)O1	31.7 ± 0.8	63.5 ± 0.8
C=C=O.CSCSC(=O)CO	38.8 ± 0.8	74.1 ± 0.8
C=S.CSC(=O)COC(C)=O	25.2 ± 0.8	79.1 ± 0.8
CCSSC(=O)COC(C)=O	-6.0 ± 0.8	84.0 ± 0.8
C=CCc1ccc[nH]1.CS
CSC(C)Cc1ccc[nH]1	-25.5 ± 0.7	41.9 ± 0.8
C=CCC1=CCC(SC)N1	0.8 ± 0.7	46.3 ± 0.7
C=CC[C@@H]1NC=C[C@H]1SC	2.1 ± 0.7	51.2 ± 0.7
C=CCC1(CS)C=CCN1	3.5 ± 0.7	65.8 ± 0.7
SCCCCc1ccc[nH]1	-24.9 ± 0.7	83.8 ± 0.7